Isomers, calculated energies in kcal/mol (electronic energies, gas phase; best shapes found; machine-learned potential)

isomer,energy
[C-]#[N+]C(F)(Cl)C(C)=S,0.0
CC(=S)C1(F)N=C1Cl,6.3 ± 0.6
C=C(S)C1=NC1(F)Cl,6.5 ± 0.6
CC(=S)C1=NC1(F)Cl,6.9 ± 0.6
CC(=S)C1(Cl)N=C1F,11.9 ± 0.6
C=C1S[C@]12N[C@]2(F)Cl,20.6 ± 0.6
C/C(SCl)=C1N=C\1F,23.8 ± 0.6
C/C(SF)=C1N=C\1Cl,31.6 ± 0.6

isomer,energy
O=C1C=CC=CC1C/N=C/O,0.0
O=CCNOc1ccccc1,27.8 ± 0.8
OC1CN1Oc1ccccc1,43.8 ± 0.8

isomer,energy
C=C(OC)C(C)CC,0.0
C/C=C(\C)C(C)OC,1.9 ± 0.3
C/C=C(/C)C(C)OC,2.8 ± 0.3
CC/C(C)=C(/C)OC,3.0 ± 0.3
C=C(CC)C(C)OC,3.5 ± 0.3
CCC(C)/C=C/OC,4.4 ± 0.3
CC[C@]1(C)C[C@@H]1OC,11.9 ± 0.3

isomer,energy
CC1=NCC(C=O)O1,0.0
C/C(O)=N/CC=C=O,12.1 ± 0.6
CC(=O)N1CC1C=O,15.9 ± 0.6
C=C1O[C@H](O)[C@H]2CN12,27.9 ± 0.6
C=C(O)N1CC1C=O,34.8 ± 0.6
CC(=O)N1C/C1=C\O,36.3 ± 0.6
C=[N+](/C=C/[O-])C(C)=O,36.3 ± 0.6

isomer,energy
CCNNC=O,0.0
OC1CCNN1,6.3 ± 0.4
C=NNC(C)O,12.2 ± 0.4
NNCCC=O,15.4 ± 0.4

isomer,energy
C[C@H]1CC[C@@](C)(O)[C@@H]1F,0.0
C[C@@H]1[C@@H](F)[C@@H](O)C[C@H]1C,1.2 ± 0.6
C[C@H]1CCO[C@@H](C)[C@@H]1F,3.5 ± 0.6
C[C@@H]1[C@@H](F)[C@H](C)O[C@H]1C,5.9 ± 0.6
C=C[C@H](C)[C@@H](F)[C@H](C)O,18.3 ± 0.6

isomer,energy
C[C@H]1CC[C@H](F)CS1,0.0
C[C@H]1CC[C@@H](F)CS1,1.2 ± 0.6
C=C(F)CC(C)CS,21.2 ± 0.6
C=C(F)CCC(C)S,21.5 ± 0.6

isomer,energy
OB(O)CC/N=C\Cl,0.0
C=NC(CCl)B(O)O,8.6 ± 0.6
OB(O)C1CN1CCl,19.5 ± 0.6
OB1OC1CNCCl,41.4 ± 0.6

isomer,energy
C[C@H]1C[C@@H](/C(CS)=N/S)C=N1,0.0
N=CC1CCCSC/C1=N\S,1.6 ± 0.8
N[C@H]1CC=C[C@H]1/C(CS)=N/S,4.2 ± 0.8
C=CCC(C=N)/C(CS)=N/S,19.4 ± 0.8

isomer,energy
C=NCCC(=O)O,0.0
O=C(O)CN1CC1,18.1 ± 0.5
OC(O)=CN1CC1,39.0 ± 0.5